Isomers, calculated energies in kcal/mol (gas phase, no zero-point energy; best shapes found; from a machine-learned potential, ±0.3 kcal/mol)

C=C=C(O)C(C)(C)C < CC(C)(C)C#CCO < CC(C)(C)/C=C1\CO1 < CC(C)(C)C1=C(O)C1
0.0, 3.3, 10.1, 18.8

---

CCC1=C(O)CC=C1 < C=C1CC(CC)=C1O < CCC1=C(O)[C@H]2C[C@@H]12 < CCC1=C[C@@H]2C[C@]12O
0.0, 23.5, 42.9, 48.6

---

CCC(=P)C(C)(C)F < C=C(F)CC(P)CC < CC[C@@]1(P)C[C@]1(C)F
0.0, 5.3, 11.5

---

CC1=C[C@H](F)N[C@H]1Cl < CC1=CN[C@@H](F)[C@@H]1Cl < CC1=CN[C@H](Cl)[C@H]1F
0.0, 0.8, 4.1